Calculated reactions, lowest barriers found (gas phase, electronic energies; reactants and products apart; machine-learned potential, ±3 kJ/mol)

Start: C=NC(C)(C)N(N)C(=O)F
- CC(C)=NCO/C(F)=N\N: energy change +81 kJ/mol   barrier 188 kJ/mol  ([3,3] sigmatropic shift)
- C=NC(=C)C.N/N=C(/O)F: energy change +147 kJ/mol   barrier 214 kJ/mol
- CC1(C)N=CC(O)(F)N1N: energy change -11 kJ/mol   barrier 325 kJ/mol

Start: CC1CS1.CN1CB(N)C1
- CC1CB(N)S1.CN1CC1: energy change -79 kJ/mol   barrier 215 kJ/mol

Start: CC(C)CC#[N+][B-](F)(F)F
- CC(C)C/C(F)=N/B(F)F: energy change +95 kJ/mol   barrier 175 kJ/mol  ([1,3] shift of a group)
- C=C=[NH+][B-](F)(F)F.C=CC: energy change +206 kJ/mol   barrier 293 kJ/mol  (loss of propene)
- C=CC.CC#[N+][B-](F)(F)F: energy change +107 kJ/mol   barrier 382 kJ/mol  (loss of propene)
- CC(C)C=C=[NH+][B-](F)(F)F: energy change +89 kJ/mol   barrier 400 kJ/mol
- CCCCC#[N+][B-](F)(F)F: energy change +9 kJ/mol   barrier 433 kJ/mol